Computed activation energies (gas phase, no zero-point energy; relative to separate molecules; machine-learned potential, ±0.9 kcal/mol)

Start: C/C=C\c1cccs1.[CH2-][S+](C)C

| product | barrier (kcal/mol) | kind |
|---|---|---|
| CC([CH-]c1cccs1)C[S+](C)C | 20.7 | addition |
| [CH2-][S+](C)CC(C)/C=C1\CC=CS1 | 71.0 | addition |